Easiest reactions found, calculated (gas phase, no zero-point energy; relative to separate molecules; ±4 kJ/mol)

reactant: C=CSSC=C.CCC1=C(S)C1
product: C=CSSC1C[SH+][C-]2CC21CC
barrier: 121 kJ/mol
reaction energy: +9 kJ/mol

reactant: C=CSSC=C.CCC1=C(S)C1
product: C=CSSCCC1(S)C/C1=C\C
barrier: 127 kJ/mol
reaction energy: -160 kJ/mol